Calculated reaction path (electronic energies, gas phase; machine-learned potential, ±0.5 kcal/mol)

OCC/C=C\OCO → C=O.O=CCCCO (loss of formaldehyde)

Start (Å)
C -0.734 0.561 1.193
C -1.288 -0.150 0.212
O -0.726 -0.333 -1.030
C -0.796 -1.668 -1.483
C 0.595 1.256 1.262
C 1.568 1.048 0.110
O 1.168 1.704 -1.076
O 0.127 -2.495 -0.853
H -1.361 0.663 2.071
H -2.271 -0.597 0.326
H -1.820 -2.033 -1.347
H -0.535 -1.644 -2.535
H 1.084 0.936 2.187
H 0.422 2.329 1.369
H 2.526 1.485 0.388
H 1.725 -0.019 -0.068
H 0.455 1.174 -1.445
H -0.149 -2.633 0.055

Saddle point (Å), 37 kcal/mol above the start
C -0.679 0.187 1.116
C -1.593 0.050 0.073
O -1.257 -0.124 -1.147
C -0.373 -1.794 -1.178
C 0.695 0.834 1.084
C 1.446 0.898 -0.239
O 0.827 1.728 -1.198
O 0.033 -2.023 0.006
H -1.150 0.219 2.094
H -2.633 -0.158 0.345
H -1.256 -2.314 -1.544
H 0.343 -1.464 -1.929
H 1.328 0.315 1.807
H 0.575 1.856 1.450
H 2.423 1.336 -0.044
H 1.615 -0.109 -0.629
H 0.032 1.263 -1.484
H -0.387 -1.118 0.751

Product (Å), -1 kcal/mol from the start
C -0.579 0.021 1.327
C -1.728 0.035 0.364
O -1.811 0.761 -0.604
C -0.086 -1.845 -1.829
C 0.514 1.049 1.061
C 1.478 0.685 -0.057
O 0.873 0.623 -1.341
O -0.430 -2.291 -0.760
H -1.019 0.172 2.319
H -2.545 -0.665 0.594
H -0.759 -1.229 -2.441
H 0.909 -2.046 -2.246
H 1.104 1.172 1.970
H 0.061 2.019 0.845
H 2.285 1.421 -0.081
H 1.923 -0.291 0.148
H -0.015 0.992 -1.266
H -0.185 -0.999 1.332

Changing bonds at start, saddle and product (Å; atoms numbered as listed): O3–C4 1.41, 1.89, 3.36; O8–H18 0.96, 1.25, 2.47; C1–H18 3.44, 1.39, 1.09